Lowest calculated barriers found (gas phase, no zero-point energy; reactants and products apart; closed-shell steps only; machine-learned potential)

reaction, reaction energy, barrier (kcal/mol)
NO[C@]12O[C@H]1C=CC[C@H]2F >> NO[C@]1(O)C=CC=C[C@H]1F  -14.7 ± 0.7  44.1 ± 0.7
NO[C@]12O[C@H]1C=CC[C@H]2F >> NO[C@H]1C(=O)C=CC[C@H]1F  -20.8 ± 0.7  58.8 ± 2.1
NO[C@]12O[C@H]1C=CC[C@H]2F >> NO[C@@]1(C=O)C=CC[C@H]1F  -13.2 ± 0.7  59.6 ± 0.7
CCC[BH2-][N+]12CNC1(C)O2 >> CCCBNCNC(C)=O  -111.7 ± 0.7  15.5 ± 0.7
C=COC.N=Cc1ccco1 >> CO[C@H]1C[C@@]2(C=N)C=C[C@@H]1O2  -6.4 ± 0.8  31.7 ± 0.8
C=COC.N=Cc1ccco1 >> CO[C@H]1C[C@@H]2C=COC2=CN1  -15.9 ± 0.8  33.3 ± 0.8
C=COC.N=Cc1ccco1 >> CO[C@H]1CNC=C2OC=C[C@H]21  -8.9 ± 0.8  37.0 ± 0.8
C=COC.N=Cc1ccco1 >> CO[C@H]1CNC=C2OC=C[C@@H]21  -10.2 ± 0.8  37.7 ± 0.8
C=COC.N=Cc1ccco1 >> C=COCC1(C=N)C=CCO1  -1.9 ± 0.8  66.4 ± 2.2
N=CCC(=O)O.O=[O+][O-] >> O=C(O)CC1NOOO1  -26.6 ± 0.6  13.3 ± 0.7
N=CCC(=O)O.O=[O+][O-] >> N=CC(OOO)C(=O)O  -39.2 ± 0.6  26.2 ± 2.1
CC(=O)C=N.O=[N+]([O-])O >> CC(=O)C(N)O[N+](=O)[O-]  -16.0 ± 0.6  3.8 ± 0.6
CC(=O)C=N.O=[N+]([O-])O >> CC(O)(C=N)O[N+](=O)[O-]  -9.7 ± 0.6  11.3 ± 0.6
CC(=O)C=N.O=[N+]([O-])O >> CC(=O)C1NON(O)O1  23.3 ± 0.7  41.7 ± 0.6
CC(=O)C=N.O=[N+]([O-])O >> CC(=O)/C=N\ON(O)O  30.7 ± 0.6  55.7 ± 2.1
CC(=O)NC=N.CCO >> CCOC(C)=O.N=CN  -3.2 ± 0.6  48.2 ± 0.6
C=CN1[C@H](C)C[C@H]1O >> C/C=N/C(C)CC=O  -15.5 ± 0.6  28.0 ± 0.6
C=CN1[C@H](C)C[C@H]1O >> C/C=N\C(C)CC=O  -12.7 ± 0.6  34.3 ± 0.6
C=CN1[C@H](C)C[C@H]1O >> C=CNC(C)CC=O  -9.1 ± 0.6  44.9 ± 0.6
C=CN1[C@H](C)C[C@H]1O >> C=CN1C=CC1C.O  24.8 ± 0.6  64.0 ± 0.6
C=CN1[C@H](C)C[C@H]1O >> C=CCC(O)NC=C  -2.0 ± 0.6  77.5 ± 0.6
C=C/C=C\OC.COC=N >> COC/C=C\CC(=N)OC  -20.8 ± 0.7  52.8 ± 0.7